Substituent effects on [R]CC(=O)OC (loss of formaldehyde), calculated (gas phase, electronic energies; closed-shell steps only; lowest routes found; machine-learned potential)

R = acetyl: COC(=O)CC(C)=O → C=O.CC(=O)C[C]O

barrier, eV
COC(=O)CBr → C=O.O[C]CBr: 4.51 ± 0.02
COC(=O)CC(C)=O → C=O.CC(=O)C[C]O: 4.58 ± 0.01
COC(=O)COC(C)=O → C=O.CC(=O)OC[C]O: 4.63 ± 0.02
COC(=O)Cc1ccc(N)cc1 → C=O.Nc1ccc(C[C]O)cc1: 4.64 ± 0.04
COC(=O)Cc1ccccc1 → C=O.O[C]Cc1ccccc1: 4.65 ± 0.02
COC(=O)CC(F)(F)F → C=O.O[C]CC(F)(F)F: 4.65 ± 0.03
COC(=O)CP(C)C → C=O.CP(C)C[C]O: 4.65 ± 0.02
COC(=O)Cc1ccc(F)cc1 → C=O.O[C]Cc1ccc(F)cc1: 4.65 ± 0.04
COC(=O)CC(C)(C)C → C=O.CC(C)(C)C[C]O: 4.67 ± 0.02
COC(=O)CNC(C)=O → C=O.CC(=O)NC[C]O: 4.70 ± 0.03
COC(=O)CCN → C=O.NCC[C]O: 4.73 ± 0.02
COC(=O)CCC(C)=O → C=O.CC(=O)CC[C]O: 4.76 ± 0.02
COC(=O)CCO → C=O.O[C]CCO: 4.80 ± 0.01